Ring closure (ring of 6), calculated barrier and reaction energy (gas phase, electronic energies)

(barrier, reaction energy; kJ/mol)
- C#CCCC(C)([O-])O → CC1(O)CC[C-]=CO1: 86 ± 2, 45 ± 2
- C=[O+]COc1ccccc1 → C1=CC2=[O+]COCC2C=C1: 25 ± 2, -67 ± 2
- C=CC(S)=C=C=CC → CC1C#CC(S)=CC1: 197 ± 3, 75 ± 2
- N=CN=C=C=C=C=S → S=C=C1C#CN=CN1: 203 ± 9, 84 ± 9
- C=C(C)/C=C(/F)C(=O)CC → CCC1=C(F)C=C(C)CO1: 100 ± 3, -9 ± 3